Loss of water, calculated (electronic energies, gas phase; products apart; closed-shell steps only)

barrier, reaction energy in kcal/mol
CCC1=C(NO)[C@H]2C[C@@H]12 | C/C=C1/C(=N)[C@H]2C[C@@H]12.O | 37.3 ± 2.2 | -38.7 ± 0.7
C=CC(N)(O)F | C=CC(=N)F.O | 60.0 ± 0.4 | +11.8 ± 0.4
CNNCC(O)N(C)O | C/N=C(\O)CNNC.O | 67.3 ± 0.6 | -28.0 ± 0.6
CC1=CCC(O)(O)C1 | CC1=CC=C(O)C1.O | 68.2 ± 0.4 | +16.6 ± 0.3
OC1CCO/C1=C\Cl | Cl/C=C1/C=CCO1.O | 70.8 ± 0.6 | +9.1 ± 0.6
CO[C@H](C)[C@@H](SC)[C@@H](C)O | C/C=C(/SC)C(C)OC.O | 72.5 ± 0.7 | +12.9 ± 0.7
C[C@H](N)[C@@H]1CC(=S)C[C@@H](O)C1 | C[C@H](N)[C@H]1C=CCC(=S)C1.O | 74.2 ± 0.8 | +13.5 ± 0.8
Cn1[c-][n+](C)cc1CC(=O)O | Cn1[c-][n+](C)cc1C=C=O.O | 75.5 ± 0.8 | +36.1 ± 0.8
CC(Cl)C/N=C\CO | C=C=NCC(C)Cl.O | 84.1 ± 0.6 | +13.4 ± 0.6
C=C=C=C(O)C(C)N(C)C | C=C=C=C=C(C)N(C)C.O | 86.3 ± 0.7 | +21.1 ± 0.7